Substituent effects on [R]CNC(=O)CS ([1,3] hydrogen shift), calculated (electronic energies, gas phase; lowest routes found; ±3 kJ/mol)

R = ethyl: CCCNC(=O)CS → CCC/N=C(/O)CS

barrier, reaction energy (kJ/mol)
- propargyl  206  69
- dimethylphosphino  210  70
- ethyl  202  65
- difluoromethyl  212  65
- H  199  64